Calculated reaction energies (gas phase, electronic energies; products apart; closed-shell steps only; from a machine-learned potential, ±0.03 eV)

Start: C/N=C1\C[C@@H](Br)[C@]1(C)O

| product | reaction energy (eV) | kind |
|---|---|---|
| Br.C/N=C1\C=CC1(C)O | 1.12 | loss of hydrogen bromide |
| C/N=C1\CC(Br)=C1C.O | 0.70 | loss of water |
| C/N=C(\CCBr)C(C)=O | -0.64 |  |
| C=NC1=C(C)C(Br)C1.O | 0.63 | loss of water |

Start: CCC1=CC(C(=N)O)=C=CC1

| product | reaction energy (eV) | kind |
|---|---|---|
| CCC1=CC2(C=CC1)N=C2O | -0.60 |  |
| CCC1=CC(C#N)=C=CC1.O | 0.48 | loss of water |